Computed reactions, easiest found (gas phase, no zero-point energy; relative to the pair in contact; products in contact; closed-shell steps only; machine-learned potential)

{"reactant": "C=CC(=O)Cc1cccs1.[Cl-]", "reactions_kj_mol": [{"product": "C=C=C/C=C\\[S-].C=CC(=O)Cl", "reaction_energy": 267, "barrier": 321, "error": 4}, {"product": "C=CCl.O=[C-]Cc1cccs1", "reaction_energy": 308, "barrier": 361, "error": 3, "type": "substitution at carbon"}]}

---

{"reactant": "CC(=O)/C=C\\C#N.[Br-]", "reactions_kj_mol": [{"product": "CC([CH-]C#N)C(=O)Br", "reaction_energy": 128, "barrier": 247, "error": 2}]}

---

{"reactant": "C=CC(C)=O.C[S-]", "reactions_kj_mol": [{"product": "C=CC(=C)[O-].CS", "reaction_energy": 57, "barrier": 62, "error": 2, "type": "hydrogen transfer between molecules"}, {"product": "C/C=C(/C)[O-].C=S", "reaction_energy": 52, "barrier": 86, "error": 2, "type": "hydrogen transfer between molecules"}, {"product": "C=[C-]C(C)(O)SC", "reaction_energy": 157, "barrier": 215, "error": 2, "type": "addition"}, {"product": "C/C([O-])=C/CCS", "reaction_energy": -30, "barrier": 223, "error": 2, "type": "addition"}, {"product": "C=C[C-](C)OSC", "reaction_energy": 206, "barrier": 277, "error": 3, "type": "addition"}, {"product": "CCC([S-])C(C)=O", "reaction_energy": -111, "barrier": 282, "error": 9}]}

---

{"reactant": "C=CC/C=C/C(C)=O.[O-]O", "reactions_kj_mol": [{"product": "C=CC/C=C/C(=C)[O-].OO", "reaction_energy": -52, "barrier": 21, "error": 2, "type": "hydrogen transfer between molecules"}]}

---

{"reactant": "C=CC(=O)CF.[Br-]", "reactions_kj_mol": [{"product": "C=CC([O-])(F)CBr", "reaction_energy": 102, "barrier": 267, "error": 3}]}

---

{"reactant": "CC(=O)/C=C/CCl.[C-]#N", "reactions_kj_mol": [{"product": "CC(=O)/C=C/CC#N.[Cl-]", "reaction_energy": -146, "barrier": 57, "error": 3, "type": "substitution at carbon"}, {"product": "C#N.C/C([O-])=C\\C=C/Cl", "reaction_energy": 17, "barrier": 61, "error": 3, "type": "hydrogen transfer between molecules"}, {"product": "C/C([O-])=C/C(C#N)CCl", "reaction_energy": -58, "barrier": 67, "error": 3, "type": "addition"}, {"product": "C#N.C=C=CC(C)=O.[Cl-]", "reaction_energy": -23, "barrier": 89, "error": 3, "type": "loss of chloride"}, {"product": "C#N.C=C([O-])/C=C/CCl", "reaction_energy": 45, "barrier": 91, "error": 3, "type": "hydrogen transfer between molecules"}, {"product": "C=CC(C#N)C(C)=O.[Cl-]", "reaction_energy": -133, "barrier": 94, "error": 3}, {"product": "C#N.CC([O-])=C=CCCl", "reaction_energy": 103, "barrier": 107, "error": 3, "type": "hydrogen transfer between molecules"}]}